Addition: 15 computed examples (gas phase, no zero-point energy; relative to separate molecules; closed-shell steps only; from a machine-learned potential)

(barrier; kcal/mol)
C=CCC#N.C=COC → COCCC/C=C\C#N: 38.1 ± 0.7
C=CN(C)C.C=C[SiH3] → CC(CC=[SiH2])N(C)C: 42.6 ± 0.6
C=CC(C)(C)C.O=[O+][O-] → C=C(OOO)C(C)(C)C: 28.2 ± 2.0
C=CCN.Oc1ccccc1 → C[C@@H](CN)[C@@H]1C=CC=CC1=O: 33.3 ± 0.8
C=CS.CO → COC(C)S: 50.4 ± 0.4
C=CONC=O.N=NCN → CC(N/N=C\N)ONC=O: 34.9 ± 0.7
C=CCC(=O)O.c1ccoc1 → C=C(CC(=O)O)C1C=CCO1: 55.9 ± 0.5
C=Cc1ccc(Cl)cc1.CN → C=CC1(NC)C=CC(Cl)=CC1: 68.2 ± 0.8
C=CC1CC1.CN → CNC(C)C1CC1: 57.2 ± 0.5
C=CN(C)C.C=C[SiH3] → CN(C)CCCC=[SiH2]: 38.1 ± 0.6
C/C(C=O)=C/Cl.Cc1cnoc1O → C/C(=C/O)C(Cl)Oc1oncc1C: 26.6 ± 0.9
C=CCC=C.S → C=CCC(C)S: 44.3 ± 0.5
C=CCCO.CNC → CC(CCO)N(C)C: 52.1 ± 0.6
C=Cc1ccc(C)cc1.Cl → C=CC1=CC=C(C)C(Cl)C1: 43.9 ± 0.7
C=CC(=C)OC.C=CCC(=O)O → C=C(OC)C(C)C/C=C/C(=O)O: 31.8 ± 0.5